COCOCC(=O)OC with 8 partners: lowest computed barriers found (gas phase, electronic energies; relative to separate molecules; closed-shell steps only; from a machine-learned potential)

| partner | products | barrier (kcal/mol) | reaction energy (kcal/mol) |
|---|---|---|---|
| hydrogen chloride | COCOCC(O)(Cl)OC | 24.9 ± 0.7 | 7.2 ± 0.7 |
| hydrogen sulfide | COCOCC(O)(S)OC | 39.9 ± 0.7 | 5.1 ± 0.7 |
| methanethiol | COCOCC(O)(OC)SC | 43.8 ± 0.8 | 6.1 ± 0.8 |
| vinyl alcohol | COCO/C=C(\OC)OC(C)O | 48.5 ± 0.5 | 12.4 ± 0.5 |
| imidazole | COCOCC(O)(OC)n1ccnc1 | 49.6 ± 1.0 | -0.9 ± 1.0 |
| hydrogen cyanide | COCO/C=C(\OC)OC=N | 51.7 ± 0.8 | 25.2 ± 0.8 |
| nitrone | COC(=O)COCOCCN(C)O | 53.7 ± 0.9 | -19.6 ± 0.9 |
| methyl vinyl ether | COCCO/C(=C/OCOC)OC | 59.7 ± 0.5 | 22.6 ± 0.5 |